Loss of formaldehyde: 6 computed examples (gas phase, electronic energies; products apart; closed-shell steps only)

(reaction energy, barrier; kJ/mol)
CCC/C(NC)=C(\Cl)SCO | C=O.CCCC(NC)C(=S)Cl | 84 ± 3 | 188 ± 3
N=C1[C@H]2OCC[C@@]12N | C=C(N)C=C=N.C=O | 16 ± 2 | 195 ± 2
C/C=C/C[C@H](COC)[C@@H](O)P | C/C=C/C[C@H](C)[C@@H](O)P.C=O | 54 ± 3 | 383 ± 9
OCc1cnc[nH]1 | C=O.c1c[nH]cn1 | 89 ± 2 | 337 ± 2
CCSC(CC)CCO | C=O.CCSC(C)CC | 76 ± 3 | 404 ± 3
C=NBNC(C)(N=C)OC | C=NBN/C(C)=N/C.C=O | 34 ± 3 | 178 ± 3